Lowest calculated barriers found (gas phase, no zero-point energy; products apart; machine-learned potential)

Start: CC(=O)[BH-]1O[NH+]1Cl
- CC(=O)OBNCl: reaction energy -85.6 ± 0.5 kcal/mol   barrier 34.7 ± 2.2 kcal/mol
- CC(=O)[BH-]1[OH+]N1Cl: reaction energy 7.2 ± 0.5 kcal/mol   barrier 40.5 ± 0.5 kcal/mol
- B1NO1.CC(=O)Cl: reaction energy -18.9 ± 0.5 kcal/mol   barrier 50.9 ± 2.2 kcal/mol
- C=C(O)[BH-]1O[NH+]1Cl: reaction energy 6.8 ± 0.5 kcal/mol   barrier 66.1 ± 0.5 kcal/mol

---

Start: CSC(C)(O)C#CS
- CC(O)=C=C=S.CS: reaction energy 6.0 ± 0.6 kcal/mol   barrier 35.0 ± 0.6 kcal/mol
- C=S.CC(O)=C=CS: reaction energy 22.9 ± 0.6 kcal/mol   barrier 39.7 ± 0.6 kcal/mol
- CC(=O)C#CS.CS: reaction energy 9.4 ± 0.6 kcal/mol   barrier 44.6 ± 0.6 kcal/mol
- CSC(C)(O)C=C=S: reaction energy -15.6 ± 0.6 kcal/mol   barrier 45.7 ± 0.6 kcal/mol
- CSC(S)=C=C(C)O: reaction energy -7.2 ± 0.6 kcal/mol   barrier 46.8 ± 0.6 kcal/mol
- C.CSC(=O)C#CS: reaction energy 1.4 ± 0.6 kcal/mol   barrier 87.8 ± 0.6 kcal/mol

---

Start: CC1=NC(CO)C=NC1
- C[C@@]12CN=C[C@@H](CO1)N2: reaction energy -1.0 ± 0.6 kcal/mol   barrier 49.7 ± 0.6 kcal/mol
- C#N.C=C(C)/N=C/CO: reaction energy 29.6 ± 0.6 kcal/mol   barrier 53.9 ± 0.6 kcal/mol
- CC12CN1CC(CO)=N2: reaction energy 14.3 ± 0.6 kcal/mol   barrier 55.7 ± 0.6 kcal/mol
- C=O.CC1CN=CC=N1: reaction energy 27.0 ± 0.6 kcal/mol   barrier 55.7 ± 0.6 kcal/mol
- C[C@@H]1C=N[C@H]2[C@@H](CO)N12: reaction energy 22.3 ± 0.6 kcal/mol   barrier 60.2 ± 0.6 kcal/mol
- CC1=N[C@@H]2CO[C@@H]2NC1: reaction energy 11.5 ± 0.6 kcal/mol   barrier 69.2 ± 0.6 kcal/mol
- C=C1CN=CC(CO)N1: reaction energy 10.1 ± 0.6 kcal/mol   barrier 70.4 ± 0.6 kcal/mol